Calculated reactions, lowest barriers found (gas phase, electronic energies; relative to separate molecules; products apart, ions in contact; machine-learned potential)

N=NC(O)=C=C(F)C1CO1
  N#N.OC#C[C@@H](F)[C@H]1CO1   barrier 20.7 ± 0.7 kcal/mol   ΔE -39.5 ± 0.7 kcal/mol
  F.N=NC(=O)C#CC1CO1   barrier 46.4 ± 0.7 kcal/mol   ΔE 8.9 ± 0.7 kcal/mol
  N=NC(=O)/C=C(/F)C1CO1   barrier 52.8 ± 0.7 kcal/mol   ΔE -23.9 ± 0.7 kcal/mol

---

CC(N)C(=O)C#CCS
  CC(N)C(O)=C=C1CS1   barrier 38.0 ± 0.6 kcal/mol   ΔE 12.5 ± 0.6 kcal/mol
  CC=N.O=C=C=CCS   barrier 50.0 ± 0.6 kcal/mol   ΔE 23.1 ± 0.6 kcal/mol
  C=CN.O=C=C=CCS   barrier 54.8 ± 0.6 kcal/mol   ΔE 26.1 ± 0.6 kcal/mol
  CC(N)C(O)=C=C=CS   barrier 62.5 ± 0.6 kcal/mol   ΔE 13.7 ± 0.6 kcal/mol
  CC(N)C(=O)/C=C1\CS1   barrier 62.9 ± 0.6 kcal/mol   ΔE -13.2 ± 0.6 kcal/mol
  C[C@@H]1N[C@@]1(O)C#CCS   barrier 64.8 ± 2.1 kcal/mol   ΔE 21.0 ± 0.6 kcal/mol
  C/C(N)=C(\O)C#CCS   barrier 70.9 ± 0.6 kcal/mol   ΔE 3.5 ± 0.6 kcal/mol

---

CC(=S)OC#N.COC1C=NN1
  C=C(OC#N)S[C@@H]1NN[C@H]1OC   barrier 21.8 ± 0.8 kcal/mol   ΔE -10.6 ± 0.9 kcal/mol

---

C/N=C1\C(=O)CCNC1(C)Br
  C/N=C1\C(=O)CC[NH+]=C1C.[Br-]   barrier 11.1 ± 0.8 kcal/mol   ΔE 2.2 ± 0.8 kcal/mol
  C=NC1=C(O)CCNC1(C)Br   barrier 38.5 ± 0.8 kcal/mol   ΔE 5.1 ± 0.8 kcal/mol
  C=NC(C)(Br)/C(=N/C)C(=C)O   barrier 56.8 ± 0.8 kcal/mol   ΔE 26.6 ± 0.8 kcal/mol
  C=N[C@@]12O[C@@H]1CCN[C@@]2(C)Br   barrier 69.0 ± 0.8 kcal/mol   ΔE 21.6 ± 0.8 kcal/mol
  CNC1(Br)C(=O)CCN=C1C   barrier 72.7 ± 0.8 kcal/mol   ΔE -4.7 ± 0.8 kcal/mol

---

CO/C=C(\[O-])OC
  COC(=O)C(C)[O-]   barrier 32.6 ± 2.0 kcal/mol   ΔE -17.6 ± 0.3 kcal/mol
  CO.COC#C[O-]   barrier 43.9 ± 0.3 kcal/mol   ΔE 28.2 ± 0.3 kcal/mol
  [CH2-][OH+]/C([O-])=C/OC   barrier 79.6 ± 0.4 kcal/mol   ΔE 66.3 ± 0.3 kcal/mol

---

C/C(CF)=N/O.CCC1=C[SiH2]1
  CC/C=C/[SiH2]O/N=C(/C)CF   barrier 20.1 ± 0.8 kcal/mol   ΔE -64.3 ± 0.8 kcal/mol
  C=C(CF)N(O)[C@@H]1[SiH2][C@H]1CC   barrier 42.7 ± 0.8 kcal/mol   ΔE -5.5 ± 0.8 kcal/mol
  CCC1(N(O)/C(C)=C/F)C[SiH2]1   barrier 42.8 ± 0.8 kcal/mol   ΔE -6.8 ± 0.8 kcal/mol
  CC[C@@H]1[SiH2][C@H]1O/N=C(/C)CF   barrier 55.0 ± 0.8 kcal/mol   ΔE -13.5 ± 0.8 kcal/mol

---

C=NC1=CCOC1
  C1OCC2CN=C12   barrier 44.8 ± 0.5 kcal/mol   ΔE 16.9 ± 0.5 kcal/mol
  C=CC(C=O)N=C   barrier 61.6 ± 0.5 kcal/mol   ΔE 1.2 ± 0.5 kcal/mol
  C=NC(=C)CC=O   barrier 66.2 ± 2.1 kcal/mol   ΔE -3.6 ± 0.5 kcal/mol
  C/N=C1\C=COC1   barrier 82.4 ± 0.5 kcal/mol   ΔE -11.2 ± 0.5 kcal/mol

---

C[C@@]1(N=S)CS[C@@]1(O)NOCl
  CC1(C(=O)NOCl)CSSN1   barrier 18.1 ± 2.2 kcal/mol   ΔE -46.1 ± 2.1 kcal/mol
  CC1(N=S)CSC1(O)[NH+]([O-])Cl   barrier 19.6 ± 2.1 kcal/mol   ΔE -7.7 ± 2.1 kcal/mol
  C/C(CSC(=O)NOCl)=N\S   barrier 23.0 ± 2.1 kcal/mol   ΔE -35.8 ± 2.1 kcal/mol
  CC(CS)(N=S)/C(O)=N/OCl   barrier 30.1 ± 2.1 kcal/mol   ΔE -7.3 ± 2.1 kcal/mol
  CC(CS)(N=S)C(=O)NOCl   barrier 31.0 ± 2.1 kcal/mol   ΔE -13.3 ± 2.1 kcal/mol
  C/C(CSC(=O)NOCl)=[NH+]\[S-]   barrier 31.7 ± 2.1 kcal/mol   ΔE -32.6 ± 2.1 kcal/mol
  CC1(N=S)CSNC1=O.OCl   barrier 33.4 ± 2.1 kcal/mol   ΔE -33.4 ± 2.1 kcal/mol
  C[C@]1([C@@](O)([S-])NOCl)C[S+]=N1   barrier 44.5 ± 2.1 kcal/mol   ΔE 31.2 ± 2.1 kcal/mol

---

C=C1OCCC1(C)O
  C[C@@]12OCC[C@]1(C)O2   barrier 52.8 ± 0.4 kcal/mol   ΔE 4.0 ± 0.3 kcal/mol
  C=C1CCOC1=C.O   barrier 67.7 ± 0.3 kcal/mol   ΔE 15.2 ± 0.3 kcal/mol
  CC1=[O+][CH-]CC1(C)O   barrier 85.9 ± 0.5 kcal/mol   ΔE 46.6 ± 0.3 kcal/mol
  C=C(OCC)C(C)=O   barrier 88.8 ± 0.3 kcal/mol   ΔE 4.0 ± 0.3 kcal/mol
  C.C=C1OCCC1=O   barrier 89.6 ± 0.4 kcal/mol   ΔE 10.0 ± 0.3 kcal/mol

---

COC(C)(C)C=C=S
  C=O.CC(C)=CC=S   barrier 47.1 ± 0.7 kcal/mol   ΔE 5.4 ± 0.6 kcal/mol
  CC1(C)C=C(S)CO1   barrier 50.8 ± 0.6 kcal/mol   ΔE -20.6 ± 0.6 kcal/mol
  CC(C)=C=C=S.CO   barrier 57.0 ± 0.6 kcal/mol   ΔE 23.7 ± 0.6 kcal/mol
  COC(C)(C)C#CS   barrier 59.5 ± 0.6 kcal/mol   ΔE 14.4 ± 0.6 kcal/mol
  C=C(C)C=C=S.CO   barrier 65.5 ± 0.6 kcal/mol   ΔE 15.3 ± 0.6 kcal/mol

---

C/N=C1/NC1F
  C=NC(=N)CF   barrier 51.4 ± 0.4 kcal/mol   ΔE -27.0 ± 0.4 kcal/mol
  C/N=C1C=N\1.F   barrier 59.6 ± 0.4 kcal/mol   ΔE 18.3 ± 0.4 kcal/mol
  CNC1=NC1F   barrier 66.0 ± 0.4 kcal/mol   ΔE -11.9 ± 0.4 kcal/mol

---

CC1(N)CC=CS1
  CC(=N)CCC=S   barrier 39.8 ± 0.5 kcal/mol   ΔE 13.0 ± 0.5 kcal/mol
  CC(=N)C/C=C\S   barrier 44.8 ± 0.5 kcal/mol   ΔE 14.6 ± 0.5 kcal/mol
  C=C(N)CCC=S   barrier 60.0 ± 0.5 kcal/mol   ΔE 18.4 ± 0.5 kcal/mol
  Cc1cccs1.N   barrier 62.1 ± 0.5 kcal/mol   ΔE -2.2 ± 0.5 kcal/mol
  C=C1CC=CS1.N   barrier 76.0 ± 0.5 kcal/mol   ΔE 18.5 ± 0.5 kcal/mol
  C.N=C1CC=CS1   barrier 87.2 ± 2.1 kcal/mol   ΔE 13.3 ± 0.5 kcal/mol